Computed reactions, easiest found (gas phase, electronic energies; reactants and products apart)

**C/N=C(/O)NBr.C1=NNS1**

| product | barrier (kJ/mol) | reaction energy (kJ/mol) | kind |
|---|---|---|---|
| CN(/C(O)=N/Br)C1NNS1 | 95 ± 3 | -66 ± 3 | addition |
| C/N=C(\NBr)OC1NNS1 | 134 ± 3 | -18 ± 3 | addition |

**CNC/N=C/O.N/N=C/C(N)=O**

| product | barrier (kJ/mol) | reaction energy (kJ/mol) | kind |
|---|---|---|---|
| CN/C=N/[C@H](O)[C@H](NN)C(N)=O | 161 ± 4 | -90 ± 4 | addition |
| CN/C=N/[C@H](O)[C@@](N)(O)/C=N/N | 222 ± 4 | -18 ± 4 | addition |

**N=NCC(=O)F.O[SiH]1CC1**

| product | barrier (kJ/mol) | reaction energy (kJ/mol) | kind |
|---|---|---|---|
| N=NC[C@]1(F)CC[Si@H](O)O1 | 98 ± 3 | -300 ± 3 |  |
| N=NCC(=O)CC[SiH](O)F | 111 ± 3 | -331 ± 3 |  |
| N=NCC(F)O[Si]1(O)CC1 | 147 ± 3 | -150 ± 3 | addition |
| N=NCC(O)(F)O[SiH]1CC1 | 181 ± 3 | -25 ± 3 | addition |

**CC#CC(N)C(=O)O**

| product | barrier (kJ/mol) | reaction energy (kJ/mol) | kind |
|---|---|---|---|
| CC=C=CN.O=C=O | 182 ± 2 | -28 ± 2 | loss of carbon dioxide |
| CC#C[C@]1(N)O[C@H]1O | 238 ± 2 | 133 ± 2 |  |
| [CH2-]C#CC([NH3+])C(=O)O | 248 ± 2 | 227 ± 2 | [1,5] hydrogen shift |
| CC#CC1NC1(O)O | 290 ± 2 | 137 ± 2 |  |
| CC#CCN.O=C=O | 315 ± 2 | -27 ± 2 | loss of carbon dioxide |
| C#CC.N=CC(=O)O | 360 ± 2 | 89 ± 2 |  |

**O=C=NC(F)=S**

| product | barrier (kJ/mol) | reaction energy (kJ/mol) | kind |
|---|---|---|---|
| O=C(F)N=C=S | 121 ± 2 | -38 ± 2 | [1,3] shift of a group |
| N#COC(F)=S | 346 ± 2 | 119 ± 2 | [1,3] shift of a group |

**BO.CP(C)C1=CC(=O)C=CC1=O**

| product | barrier (kJ/mol) | reaction energy (kJ/mol) | kind |
|---|---|---|---|
| CP(C)C1=CC(=O)C=CC1OBO | 64 ± 4 | -204 ± 4 | addition |
| CP(C)C1=CC(=O)CC(BO)C1=O | 77 ± 4 | -140 ± 4 | addition |
| BOC1(O)C=CC(=O)C=C1P(C)C | 163 ± 4 | -15 ± 4 | addition |
| BOC1(O)C=CC(=O)C(P(C)C)=C1 | 165 ± 4 | -10 ± 4 | addition |
| CP(C)C1=CC(OBO)=CCC1=O | 199 ± 4 | -217 ± 4 | addition |
| CP(C)C1C=C(OBO)C=CC1=O | 209 ± 4 | -217 ± 4 | addition |
| CP(C)C1=CC(=O)CC=C1OBO | 213 ± 4 | -214 ± 4 | addition |
| BOC1CC(=O)C=C(P(C)C)C1=O | 230 ± 4 | -46 ± 4 | addition |